Easiest reactions found, calculated (gas phase, no zero-point energy; reactants and products apart; closed-shell steps only)

reactant: CC(CN)Oc1ccccc1
product: C=CCN.O=C1C=CC=CC1
barrier: 240 ± 3 kJ/mol
reaction energy: +155 ± 3 kJ/mol

reactant: CC(CN)Oc1ccccc1
product: C[C-](C[NH3+])Oc1ccccc1
barrier: 293 ± 3 kJ/mol
reaction energy: +282 ± 3 kJ/mol

reactant: CC(CN)Oc1ccccc1
product: C[C@@H]1CN[C@H]2C=CC=C[C@@H]2O1
barrier: 346 ± 3 kJ/mol
reaction energy: +88 ± 3 kJ/mol

reactant: CC1(C)COC=C(F)O1
product: C=C(C)C.O=CC(=O)F
barrier: 186 ± 3 kJ/mol
reaction energy: +17 ± 3 kJ/mol

reactant: CC1(C)COC=C(F)O1
product: C=C(C)CO/C=C(\O)F
barrier: 260 ± 3 kJ/mol
reaction energy: +67 ± 3 kJ/mol

reactant: C=C(C)/C=C/CC#N
product: CC1=CC(CC#N)C1
barrier: 194 ± 2 kJ/mol
reaction energy: +37 ± 2 kJ/mol

reactant: C=C(C)/C=C/CC#N
product: CC(C)=C/C=C\C#N
barrier: 310 ± 2 kJ/mol
reaction energy: -16 ± 2 kJ/mol

reactant: C=C(C)/C=C/CC#N
product: C=C(C)C1C=CC=N1
barrier: 329 ± 9 kJ/mol
reaction energy: +22 ± 2 kJ/mol

reactant: C=C(C)/C=C/CC#N
product: CC1=C=CCC(=N)C1
barrier: 644 ± 2 kJ/mol
reaction energy: +161 ± 2 kJ/mol

reactant: C=CCF.Oc1ccccc1
product: C[C@@H](CF)[C@H]1C=CC=CC1=O
barrier: 141 ± 3 kJ/mol
reaction energy: -29 ± 3 kJ/mol

reactant: C=CCF.Oc1ccccc1
product: O=C1C=CC=CC1CCCF
barrier: 142 ± 3 kJ/mol
reaction energy: -29 ± 3 kJ/mol

reactant: C=CCF.Oc1ccccc1
product: OC1=C[C@@H]2C=C[C@H]1C[C@@H]2CF
barrier: 142 ± 3 kJ/mol
reaction energy: -4 ± 3 kJ/mol

reactant: C=CCF.Oc1ccccc1
product: C[C@@H](CF)[C@@H]1C=CC=CC1=O
barrier: 145 ± 3 kJ/mol
reaction energy: -34 ± 3 kJ/mol

reactant: C=CCF.Oc1ccccc1
product: O[C@]12C=C[C@H](C=C1)[C@@H](CF)C2
barrier: 154 ± 3 kJ/mol
reaction energy: +6 ± 3 kJ/mol

reactant: C=CCF.Oc1ccccc1
product: OC1=C[C@@H]2C=C[C@H]1C[C@H]2CF
barrier: 157 ± 3 kJ/mol
reaction energy: -4 ± 3 kJ/mol

reactant: C=CCF.Oc1ccccc1
product: CC(CF)Oc1ccccc1
barrier: 210 ± 3 kJ/mol
reaction energy: -74 ± 3 kJ/mol

reactant: C=CCF.Oc1ccccc1
product: FCCCOc1ccccc1
barrier: 215 ± 3 kJ/mol
reaction energy: -72 ± 3 kJ/mol

reactant: C=CCF.Oc1ccccc1
product: OC1=CC=CC(C/C=C\F)C1
barrier: 222 ± 3 kJ/mol
reaction energy: +29 ± 3 kJ/mol

reactant: C=CCF.Oc1ccccc1
product: OC1=CC=CC(C/C=C/F)C1
barrier: 227 ± 3 kJ/mol
reaction energy: +34 ± 3 kJ/mol

reactant: C=CCF.Oc1ccccc1
product: O[C@@H]1C=CC=C[C@H]1C/C=C/F
barrier: 243 ± 3 kJ/mol
reaction energy: +52 ± 3 kJ/mol

reactant: C=CCF.Oc1ccccc1
product: OC1=CCC=CC1/C=C\CF
barrier: 264 ± 3 kJ/mol
reaction energy: +46 ± 3 kJ/mol

reactant: C=CCF.Oc1ccccc1
product: O[C@H]1C=C[C@H](/C=C\CF)C=C1
barrier: 267 ± 3 kJ/mol
reaction energy: +64 ± 3 kJ/mol

reactant: C=CCF.Oc1ccccc1
product: C=C(CF)C1(O)C=CCC=C1
barrier: 268 ± 3 kJ/mol
reaction energy: +48 ± 3 kJ/mol

reactant: C=CCF.Oc1ccccc1
product: C=C(CF)[C@H]1C=C[C@H](O)C=C1
barrier: 271 ± 3 kJ/mol
reaction energy: +57 ± 3 kJ/mol